Computed activation energies (gas phase, no zero-point energy; ±0.4 kcal/mol)

# CC(CC(C)C)=C(O)O
1. CC(=C=O)CC(C)C.O; barrier 47.0 kcal/mol
2. CC(C)CC(C)C(=O)O; barrier 52.5 kcal/mol
3. C=C(C)C(O)O.C=CC; barrier 66.2 kcal/mol